Loss of hydrogen bromide, calculated (gas phase, no zero-point energy; products apart; closed-shell steps only; from a machine-learned potential, ±0.6 kcal/mol)

barrier, reaction energy in kcal/mol
- CCOC1(Br)CCC=C=N1 → Br.CCOC1=CCC=C=N1: 27.9, 25.6
- N#CCC(O)(Br)CN → Br.N#C/C=C(/O)CN: 30.1, 16.7
- CC(C)(N)[C@H](CO)[C@@H](S)Br → Br.CC(C)(N)C(C=S)CO: 33.7, 13.7
- CC/C=C(\Br)NSC → Br.CCC=C=NSC: 34.4, 21.6
- CC/C(Cl)=C1/O[C@H](Cl)[C@@H]1Br → Br.C/C=C(/Cl)C1=CC(Cl)O1: 49.2, 21.9
- CC(Br)(C=O)CP → Br.C=C(C=O)CP: 50.4, 16.8
- C[C@H](F)C#C[C@H](C)Br → Br.CC=C=C=C(C)F: 52.6, 24.9
- CCC(Br)/C=N/O → Br.C/C=C\C=N\O: 52.7, 17.4
- C[C@H](F)C#C[C@H](C)Br → Br.C=CC#CC(C)F: 52.9, 18.7
- C=C/C(=C/Br)CC(C)CBr → Br.C=C/C(=C/Br)CC(=C)C: 56.7, 20.6
- COC(=O)C(C)CBr → Br.C=C(C)C(=O)OC: 57.3, 18.6
- ClC=C=C=CBr → Br.C#CC#CCl: 62.7, 25.5